Computed reactions and barriers (gas phase, no zero-point energy; reactants and products apart; closed-shell steps only; from a machine-learned potential)

C(=[CH2:3])[OH:4].CO[C:1](OCCF)=[O:2]>>CO[C:1](OCCF)([OH:2])[CH2:3]C=[O:4]
broken O4-H5; formed C1-C3, O2-H5
ΔE = -10 ± 3 kJ/mol, barrier 122 ± 3 kJ/mol

C=C[OH:3].CO[C:1](OCCF)=[O:2]>>C=C[O:3][C:1](OC)(OCCF)[OH:2]
broken O3-H4; formed C1-O3, O2-H4
ΔE = 26 ± 3 kJ/mol, barrier 161 ± 3 kJ/mol

C(=[CH2:3])[OH:4].CO[C:1](OCCF)=[O:2]>>CO[CH:1](OCCF)[O:2][CH2:3]C=[O:4]
broken O4-H5; formed C1-H5, O2-C3
ΔE = 61 ± 3 kJ/mol, barrier 335 ± 3 kJ/mol

---

CC1=C[CH2:4][C:3](Cl)([O:2]C#[CH:1])S1>>C(=[CH2:1])=[O:2].Cc1c[cH:4][c:3](Cl)s1
broken O2-C3, C4-H5; formed C1-H5
ΔE = -144 ± 3 kJ/mol, barrier 102 ± 3 kJ/mol

C#CO[C:1]1(Cl)[CH2:2]C=C(C)[S:3]1>>C#CO[CH:1](Cl)/[CH:2]=C\C(C)=[S:3]
broken C1-S3, C2-H4; formed C1-H4
ΔE = 75 ± 3 kJ/mol, barrier 358 ± 4 kJ/mol

---

C=C[C@H:1]1[CH2:2][C@@H:3]1N=[C:4](F)F>>C=C/[CH:1]=[CH:2]/[CH:3]=N\[CH:4](F)F
broken C1-C3, C2-H5; formed C4-H5
ΔE = -47 ± 3 kJ/mol, barrier 221 ± 9 kJ/mol

C=C[C@H:1]1[CH2:2][C@@H:3]1N=[C:4](F)F>>C=C[C:1](=[CH2:2])/[CH:3]=N\[CH:4](F)F
broken C1-H5, C2-C3; formed C4-H5
ΔE = -28 ± 3 kJ/mol, barrier 265 ± 9 kJ/mol

C=C[C@H]1[CH2:1][C@@H:2]1N=[C:3](F)F>>C=CC1[CH2:1][C:3](F)(F)N=[CH:2]1
broken C1-C2; formed C1-C3
ΔE = -119 ± 3 kJ/mol, barrier 269 ± 9 kJ/mol

FC(F)=N[C@@H:4]1[C@@H:2](C=[CH2:1])[CH2:3]1>>FC(F)=N[C:4](/[CH:2]=C\[CH3:1])=[CH2:3]
broken C2-C3, C4-H5; formed C1-H5
ΔE = -37 ± 3 kJ/mol, barrier 275 ± 9 kJ/mol

---

CC[C@@:1]1(C)[O:2]CC[C@H](C)[C@H:3]1O>>CC/[C:1](C)=[C:3](/O)C(C)CC[OH:2]
broken C1-O2, C3-H4; formed O2-H4
ΔE = 47 ± 2 kJ/mol, barrier 377 ± 2 kJ/mol

CC[C@:1]1(C)OCC[C@@H](C)[C@@H:2]1[OH:3]>>CC[C@H:1](C)OCC[C@@H](C)[CH:2]=[O:3]
broken C1-C2, O3-H4; formed C1-H4
ΔE = 51 ± 2 kJ/mol, barrier 393 ± 2 kJ/mol

CC[C@]1(C)OCC[C@@H:1](C)[C@@H:2]1[OH:3]>>CCC(C)(OCC[CH2:1]C)[CH:2]=[O:3]
broken C1-C2, O3-H4; formed C1-H4
ΔE = 59 ± 2 kJ/mol, barrier 394 ± 2 kJ/mol

C[C@H]1CCO[C@@:2]([CH2:1]C)([CH3:3])[C@@H]1O>>C[C@H]1CCO[C:2](=[CH2:3])[C@@H]1O.C[CH3:1]
broken C1-C2, C3-H4; formed C1-H4
ΔE = 98 ± 2 kJ/mol, barrier 488 ± 2 kJ/mol